Computed barriers for different R in [R]c1cc[nH]c(=O)c1 ([1,5] hydrogen shift) (gas phase, electronic energies; closed-shell steps only; lowest routes found; from a machine-learned potential, ±0.6 kcal/mol)

R = methoxycarbonyl: COC(=O)c1cc[nH]c(=O)c1 → COC(=O)C1=CC=NC(=O)C1

| R | barrier (kcal/mol) | reaction energy (kcal/mol) |
|---|---|---|
| dihydroxyboryl | 71.0 | 22.9 |
| amino | 71.4 | 21.1 |
| silyl | 71.8 | 23.0 |
| ethyl | 72.0 | 22.7 |
| acetamido | 72.0 | 21.6 |
| fluoromethyl | 72.2 | 22.9 |
| mercapto | 72.2 | 22.5 |
| oxiranyl | 72.2 | 22.8 |
| hydroxymethyl | 72.3 | 23.1 |
| methoxycarbonyl | 72.5 | 23.6 |
| methyl | 72.6 | 22.9 |
| bromo | 72.9 | 23.2 |
| phenoxy | 72.9 | 21.9 |
| chloro | 73.0 | 23.1 |
| hydroxy | 73.2 | 22.7 |
| cyano | 73.3 | 23.9 |
| formyl | 73.5 | 23.6 |
| fluoro | 73.7 | 23.6 |
| trifluoromethoxy | 73.8 | 22.9 |
| trifluoromethyl | 74.0 | 23.7 |
| difluoromethyl | 74.1 | 23.9 |